Easiest reactions found, calculated (gas phase, no zero-point energy; machine-learned potential, ±0.7 kcal/mol)

**C=C(C(O)=S)C(=C=N)CC**
1. C=C(C(=O)S)C(=C=N)CC; Ea = 28.0 kcal/mol; ΔE = -2.8 kcal/mol
2. C/C=C1/C(=N)SC(O)=C1C; Ea = 59.7 kcal/mol; ΔE = -20.1 kcal/mol